Isomers, calculated energies in kcal/mol (gas phase, no zero-point energy; best shapes found; machine-learned potential)

C=C1SBC2=C1C(=O)CC2 < C=C1SBC2=C1C(O)=CC2 < C=C1SB/C(=C/C)C1=C=O < [BH-]1=C2CCC3=C2C(=[S+]1)CO3
0, 11 ± 1, 25 ± 1, 54 ± 1

N=C=NC1=CC1Br < N=C/N=C1C=C/1Br < BrC12C=C1N=CN2 < N=C=N[C]/C=C/Br
0, 7 ± 1, 11 ± 1, 17 ± 2

COC1=C(S)CNC(=S)O1 < COC1=C(S)CN=C(S)O1 < C[SH+]C1=C([O-])OC(=S)NC1
0, 8 ± 1, 12 ± 1

CN1CCC(=O)C(O)S1 < C[C@]12CN(CO1)S[C@H]2O < CN1COC(C)(C=O)S1 < C=C(OCNC)C(O)=S < C=C(O/C=N\C)C(O)S < C=C1OCN(C)SC1O < C=COCN(C)SC=O < C=C(C=O)OCN(C)S
0, 1 ± 1, 8 ± 1, 9 ± 1, 18 ± 1, 19 ± 1, 25 ± 1, 28 ± 1

CCN(C)C#N < C=C(N)/N=C/C < CCN1CC1=N < CC/N=C1\CN1
0, 2 ± 1, 27 ± 1, 30 ± 1

C1C[C@H]2OC[C@@H]1O2 < O=CC1CCCO1 < OCC1CC=CO1 < C1O[C@H]2CO[C@@H]1C2 < OCC1C=CCO1 < C=C(C)OCC=O < C1C[C@@H]2OC[C@@H]2O1
0, 2 ± 1, 7 ± 1, 8 ± 1, 11 ± 1, 14 ± 1, 18 ± 1